Computed reactions, easiest found (gas phase, no zero-point energy; products apart; from a machine-learned potential, ±0.4 kcal/mol)

Start: O=C(Br)O[SiH2]O

| product | barrier (kcal/mol) | reaction energy (kcal/mol) |
|---|---|---|
| O=C=O.O[SiH2]Br | 25.2 | -11.3 |
| O=CBr.O=[SiH]O | 61.4 | 36.7 |
| O=[SiH]OC(=O)Br.[H][H] | 69.7 | 54.2 |